Computed reactions, easiest found (electronic energies, gas phase; reactants and products apart; from a machine-learned potential, ±0.6 kcal/mol)

reaction, barrier, reaction energy (kcal/mol)
O=Cc1ccccc1.c1cc[nH]c1 -> O[C@H](c1ccccc1)[C@H]1C=CN=C1 | 39.4 | 5.2
O=Cc1ccccc1.c1cc[nH]c1 -> O=CC1=C[C@H]2[C@@H](C=C1)[C@H]1C=C[C@@H]2N1 | 44.4 | 28.5
O=Cc1ccccc1.c1cc[nH]c1 -> O=CC1=C[C@H]([C@@H]2C=CN=C2)CC=C1 | 64.1 | 26.9
Cc1ccc(C=O)cc1.c1cc[nH]c1 -> CC1=C[C@H]2C(C=O)=C[C@@H]1[C@@H]1C=CN[C@@H]12 | 44.8 | 19.0
Cc1ccc(C=O)cc1.c1cc[nH]c1 -> C[C@]12C=CC(C=O)=C[C@H]1[C@H]1C=C[C@@H]2N1 | 45.5 | 27.2
O=CO.c1cc[nH]c1 -> C1=CCN=C1.O=CO | 19.7 | 14.8
O=CO.c1cc[nH]c1 -> C1=CN=CC1.O=CO | 31.6 | 16.6
O=CO.c1cc[nH]c1 -> O=COC1CC=CN1 | 31.8 | 4.2
O=CO.c1cc[nH]c1 -> O=COC1C=CNC1 | 35.5 | 8.8
O=CO.c1cc[nH]c1 -> O[C@H]1O[C@@H]2C=C[C@H]1N2 | 38.1 | 25.8
O=CO.c1cc[nH]c1 -> OC(O)C1C=CN=C1 | 47.2 | 15.8
O=CO.c1cc[nH]c1 -> O=C(O)C1C=CCN1 | 50.5 | -0.4
O=CO.c1cc[nH]c1 -> OC(O)n1cccc1 | 52.6 | 0.8
O=CC1CC1.c1cc[nH]c1 -> C1=C[C@@H]2N[C@H]1O[C@H]2C1CC1 | 31.0 | 14.4
O=CC1CC1.c1cc[nH]c1 -> C1=CNC(OC=C2CC2)C1 | 56.4 | 25.5
O=CC1CC1.c1cc[nH]c1 -> O[C@H](C1CC1)[C@H]1C=C=CN1 | 88.1 | 58.3